Isomers, calculated energies in kcal/mol (gas phase, electronic energies; best shapes found)

C/N=C(\O)OC/N=C/O  0.0
CN(C=O)N(C=O)CO  1.8 ± 0.6
CN1C(=O)OCN1CO  4.7 ± 0.6
CN1N2COC1(O)OC2  23.9 ± 0.6
OCN1COC2(O)CN12  44.8 ± 0.6

---

CC1(C)CC(F)CO1  0.0
C[C@@H]1COC[C@@H](F)C1  1.2 ± 0.6
CC1(C)C[C@@H](F)[C@@H]1O  11.9 ± 0.6
C=C(C)CC(F)CO  12.2 ± 0.6

---

O=NC(=O)N1CCNC1  0.0
C=NCCNC(=O)N=O  5.7 ± 2.1
C=NCN(C)C(=O)N=O  14.5 ± 2.1
O=NC1=NCNCCO1  19.8 ± 2.1
O=NC1(O)N2CCN1C2  37.1 ± 2.1

---

C/C=C(\N)NC(=S)CCC  0.0
C/C=C(N)/N=C(\CC)CS  12.5 ± 0.7
C/C=C(\N)NC1(CC)CS1  13.5 ± 0.7
C/C=C(\N)N/C(=C/C)CS  18.4 ± 0.7

---

CC(=C=O)SC=O  0.0
CC#COC(=O)S  24.7 ± 0.5
CC#COC1OS1  72.1 ± 0.5

---

N#CC1OCCCC1=O  0.0
C/C(=C/C#N)OCC=O  13.8 ± 0.6
C/C(=C\C#N)OCC=O  14.3 ± 0.6
C=COC(C#N)C(C)=O  17.2 ± 0.6
C=C1OCCOC1C#N  20.7 ± 0.6
C=COC(=C)C(O)C#N  28.9 ± 0.6
C=C(C=C=N)OCC=O  39.2 ± 0.6
C=C=C(C#N)OCCO  45.9 ± 0.6
C=C1OCCOC12C=N2  54.4 ± 0.6
C#COCCOC=C=N  92.4 ± 0.6

---

C=C/C(=N\C/N=C\N)NC  0.0
C=C/C(=N\CNC=N)NC  0.7 ± 0.7
C=C/C(=N/CNC=N)NC  4.3 ± 0.7
C=C=C(NC)NCNC=N  22.3 ± 0.7
C=C=C(NC)N1CNC1N  41.2 ± 0.7

---

C#CC(=O)SCCC=C  0.0
C=CC#CSCCC=O  3.7 ± 0.6
C1=CCC2CCSC=1O2  17.7 ± 0.6

---

C/C=C(\C#CCC)SN  0.0
C=CC(=C=CCC)SN  4.1 ± 0.6
C/C=C(\C=C1CC1)SN  8.4 ± 0.6
CCC(=C=C1CC1)SN  21.7 ± 0.6

---

C[BH2-]/[NH+]=C(/C)S(C)(=O)=O  0.0
C=S(=O)(O)/C(C)=[NH+]\[BH2-]C  39.6 ± 0.6
C[BH2-][NH+]=C=S(C)(=O)OC  61.7 ± 0.6